Isomers by computed energy, eV (gas phase, no zero-point energy; best shapes found; from a machine-learned potential, ±0.02 eV)

isomer,energy
O=C1CN=C[C]N1O,0.00
[O-]C1=CN2CC2=[N+]1O,0.75
O=C1CN2C=C2N1O,1.82

isomer,energy
CC(C)C(=O)C(C)C#N,0.00
C/C(C#N)=C(/O)C(C)C,0.16
CC(=C=N)C(=O)C(C)C,0.78
CC(=C=N)C(O)=C(C)C,1.47
CC(=C=N)[C@]1(O)C[C@H]1C,1.95

isomer,energy
NC(=O)C(=O)CCl,0.00
N=C(O)C(=O)CCl,0.60
N=C(O)/C(O)=C\Cl,0.95
O=C1NC1(O)CCl,1.81
N=C1OC1(O)CCl,1.89
OC1=NC1(O)CCl,2.03

isomer,energy
CCC1(C)CNC/C1=N\C,0.00
C=NC/C(NC)=C(/C)CC,0.87
CCC1(C)/C(=N/C)CN1C,0.93
C=[NH+][CH-]/C(NC)=C(/C)CC,1.74

isomer,energy
CC(=O)Oc1cncs1,0.00
O=C1CC2(C=NCS2)O1,0.54
C=C(O)Oc1cncs1,1.15

isomer,energy
C#CCC(C)(Cl)NC(=O)O,0.00
C=C1CC(C)(NCl)C(=O)O1,0.58
C#CCNC(C)(Cl)C(=O)O,0.74
C#CCC(C)(NCl)C(=O)O,1.59
C=C=CO/C(O)=C(\C)NCl,3.09

isomer,energy
C#CC(N)(C=O)CF,0.00
C#C[C@]1(CF)N[C@H]1O,0.69
C#C[C-](CF)/[NH+]=C\O,1.20
OC1[NH+]2C=[C-]C12CF,3.49

isomer,energy
CCN(S)CO,0.00
CCN(O)CS,1.01
CC[NH+](O)C[S-],1.58

isomer,energy
C/N=C/CC(N)S,0.00
CN/C=C/C(N)S,0.22
C/N=C/CC([NH3+])[S-],0.69

isomer,energy
C=C1NCC1(C)SC,0.00
C#CC(C)(CN)SC,0.46
C[S+]1C=[C-]C1(C)CN,2.78